Computed reactions, easiest found (gas phase, no zero-point energy; products apart; closed-shell steps only)

reaction, barrier, reaction energy (kcal/mol)
C[Si](C)(C)C(=N)Cc1ccccc1 >> C[Si](C)(C)C#N.Cc1ccccc1  90.0 ± 0.9  -5.5 ± 0.9
C[Si](C)(C)C(=N)Cc1ccccc1 >> C[Si](C)(C)C1=NC2(C=CC=CC2)C1  104.8 ± 1.1  41.0 ± 0.9
N=C(CCN)c1ccc(N)cc1 >> N=C1CCNC12C=CC(N)=CC2  77.9 ± 0.9  24.9 ± 0.8
N=C(CCN)c1ccc(N)cc1 >> N=C1C=CC(C(=N)CCN)=CC1  83.2 ± 0.8  29.6 ± 0.8
COCC(=N)c1ccc(F)cc1 >> N#Cc1ccc(F)cc1.[CH2-][OH+]C  80.1 ± 0.8  94.4 ± 0.8
COCC(=N)c1ccc(F)cc1 >> C.N=C(C=O)c1ccc(F)cc1  92.9 ± 2.2  1.8 ± 0.8
COCC(=N)c1ccc(F)cc1 >> COC/N=C/c1ccc(F)cc1  100.2 ± 2.2  3.6 ± 0.8